Computed reactant, transition state and product (electronic energies, gas phase; machine-learned potential, ±2 kJ/mol)

C=CN(C#CF)OC → CO[N+]1=CCC(F)=[C-]1 (ring closure (ring of 5))

Reactant (Å):
C -1.451 -1.493 -1.356
C -0.478 -1.383 -0.455
N -0.056 -0.173 0.130
C -0.445 0.995 -0.446
C -0.798 2.039 -0.912
F -1.184 3.163 -1.392
O 1.355 -0.202 0.338
C 1.618 0.236 1.663
H -1.952 -0.628 -1.762
H -1.767 -2.474 -1.673
H 0.041 -2.231 -0.035
H 1.142 -0.422 2.388
H 1.271 1.260 1.808
H 2.699 0.197 1.768

Transition state (Å), 100 kJ/mol above it:
C -1.458 -0.883 -1.318
C -0.332 -1.143 -0.570
N 0.307 -0.084 -0.031
C -0.068 1.160 -0.365
C -0.853 1.220 -1.409
F -1.827 2.015 -1.760
O 1.565 -0.330 0.514
C 1.608 0.141 1.861
H -2.225 -0.225 -0.927
H -1.813 -1.648 -1.994
H 0.181 -2.089 -0.502
H 0.887 -0.398 2.476
H 1.407 1.210 1.892
H 2.619 -0.063 2.196

Product (Å), at -68 kJ/mol:
C -1.469 -0.710 -1.266
C -0.279 -1.286 -0.599
N 0.264 -0.314 0.070
C -0.339 0.993 0.043
C -1.378 0.699 -0.768
F -2.312 1.566 -1.166
O 1.409 -0.582 0.764
C 1.847 0.518 1.580
H -2.390 -1.216 -0.967
H -1.388 -0.779 -2.353
H 0.130 -2.282 -0.613
H 1.082 0.790 2.301
H 2.094 1.378 0.969
H 2.726 0.109 2.070

Changing bonds at start, saddle and product (Å; atoms numbered as listed): C1-C5 3.62, 2.19, 1.50


CC(O)(O)CCC(=O)[O-] → CC([O-])(O)CCC(=O)O

Reactant (Å):
C -0.069 0.321 0.803
C -0.080 -0.928 -0.084
O -0.455 -0.657 -1.387
O 1.243 -1.502 -0.095
C -0.993 -1.995 0.497
C 0.876 1.441 0.363
C 0.323 2.392 -0.716
O 0.680 3.577 -0.661
O -0.445 1.867 -1.584
H 0.215 -0.016 1.803
H -1.091 0.702 0.861
H 1.567 -1.282 -0.970
H -2.001 -1.600 0.613
H -1.018 -2.840 -0.189
H -0.620 -2.331 1.465
H 1.158 2.051 1.221
H 1.801 1.002 -0.021
H -0.472 0.357 -1.516

Transition state (Å), 124 kJ/mol above it:
C -0.032 0.301 0.868
C 0.011 -0.981 0.024
O -0.199 -0.695 -1.375
O 1.285 -1.515 -0.089
C -1.016 -1.989 0.520
C 0.934 1.379 0.369
C 0.345 2.335 -0.652
O 0.464 3.543 -0.544
O -0.300 1.787 -1.662
H 0.247 0.018 1.884
H -1.054 0.687 0.905
H 0.889 -1.190 -1.275
H -2.026 -1.574 0.484
H -0.967 -2.868 -0.121
H -0.788 -2.284 1.545
H 1.302 1.993 1.187
H 1.787 0.862 -0.080
H -0.265 0.750 -1.588

Product (Å), at +62 kJ/mol:
C -0.079 0.306 0.849
C 0.123 -1.036 0.098
O -0.318 -0.696 -1.371
O 1.341 -1.473 0.074
C -0.934 -2.048 0.554
C 0.939 1.367 0.420
C 0.439 2.360 -0.603
O 0.630 3.556 -0.506
O -0.226 1.861 -1.639
H 0.074 0.077 1.906
H -1.103 0.669 0.736
H 0.447 -1.093 -1.804
H -1.952 -1.672 0.427
H -0.811 -2.957 -0.034
H -0.767 -2.287 1.606
H 1.299 1.953 1.261
H 1.789 0.816 0.001
H -0.271 0.856 -1.571

Bond lengths, start to saddle to product (Å; atoms in order): O3-H18 1.02, 1.46, 1.57; O4-H12 0.96, 1.29, 2.11; O3-H12 2.16, 1.20, 0.96; O9-H18 1.51, 1.04, 1.01


O=C(S)/C=C/C(O)Oc1ccccc1 → O=C/C=C/C(=O)S.Oc1ccccc1

Reactant (Å):
C 0.593 -0.202 -0.919
O 0.705 -1.412 -1.615
C 1.682 0.752 -1.292
C 1.464 1.864 -1.995
C 2.606 2.745 -2.353
O 3.758 2.479 -2.115
O 0.695 -0.375 0.472
C -0.410 -0.852 1.137
C -1.459 -1.522 0.516
C -2.536 -1.952 1.289
C -2.564 -1.732 2.660
C -1.499 -1.071 3.267
C -0.425 -0.629 2.511
S 2.225 4.276 -3.180
H -0.390 0.195 -1.177
H 1.578 -1.777 -1.443
H 2.690 0.504 -0.979
H 0.468 2.143 -2.310
H -1.430 -1.737 -0.541
H -3.351 -2.474 0.809
H -3.401 -2.077 3.250
H -1.509 -0.892 4.333
H 0.405 -0.103 2.962
H 0.896 4.130 -3.190

Transition state (Å), 194 kJ/mol above it:
C 0.713 -0.248 -1.387
O 1.016 -1.371 -1.976
C 1.695 0.849 -1.414
C 1.327 2.102 -1.697
C 2.361 3.159 -1.852
O 3.501 3.035 -1.479
O 0.891 -1.042 0.193
C -0.244 -1.242 0.954
C -1.360 -1.869 0.406
C -2.479 -2.081 1.203
C -2.481 -1.676 2.534
C -1.361 -1.048 3.068
C -0.238 -0.823 2.278
S 1.868 4.670 -2.653
H -0.336 0.062 -1.318
H 1.037 -1.747 -0.780
H 2.738 0.588 -1.293
H 0.287 2.358 -1.856
H -1.340 -2.197 -0.625
H -3.346 -2.572 0.783
H -3.350 -1.853 3.152
H -1.356 -0.739 4.102
H 0.647 -0.347 2.675
H 0.607 4.313 -2.918

Product (Å), at +10 kJ/mol:
C 0.067 -0.181 -2.592
O 0.300 -1.356 -2.394
C 0.679 0.916 -1.833
C 0.366 2.179 -2.146
C 0.982 3.320 -1.410
O 1.808 3.174 -0.548
O 1.587 -1.530 0.141
C 0.566 -1.556 1.039
C -0.701 -2.034 0.710
C -1.706 -2.038 1.672
C -1.458 -1.572 2.957
C -0.188 -1.099 3.276
C 0.824 -1.087 2.325
S 0.458 4.958 -1.860
H -0.639 0.118 -3.384
H 1.240 -1.735 -0.738
H 1.375 0.678 -1.039
H -0.340 2.389 -2.940
H -0.892 -2.407 -0.287
H -2.685 -2.415 1.411
H -2.242 -1.581 3.701
H 0.018 -0.735 4.273
H 1.813 -0.722 2.560
H -0.435 4.599 -2.787

Changing bonds at start, saddle and product (Å; atoms numbered as listed): C1-O7 1.41, 1.78, 3.41; O2-H16 0.96, 1.25, 1.94; O7-H16 2.53, 1.21, 0.97